Calculated relative energies of isomers, kcal/mol (gas phase, no zero-point energy; best shapes found; ±0.5 kcal/mol)

isomer,energy
O=C=C1CCOCN1,0.0
C=CC(=C=O)NCO,2.6
C=NC(=C=O)CCO,4.3
O=C=C1CCO[CH-][NH2+]1,63.5

isomer,energy
NC1C=CC=N1,0.0
Nn1cccc1,8.1
N=[N+]1[CH-]C=CC1,36.6
[NH-][N+]1=CCC=C1,39.5
NN1[C]CC=C1,53.8

isomer,energy
C[C@H]1C[C@H](O)CC1(O)O,0.0
CC(C)C(O)(O)CC=O,4.6
CC(C)C(O)(O)/C=C\O,10.3

isomer,energy
CC(=O)NCC(O)(O)O,0.0
CC(=O)NC(O)C(O)O,10.1
CC1(O)NCC(O)(O)O1,14.4
CC(=N)OCC(O)(O)O,21.2